Calculated reactions, lowest barriers found (gas phase, no zero-point energy; reactants and products apart; machine-learned potential)

{
  "reactant": "C/C=C/N(CC)C(C)O",
  "reactions_kcal_mol": [
    {
      "product": "CC/C=N/CC.CC=O",
      "reaction_energy": 9.3,
      "barrier": 36.2,
      "error": 0.6,
      "type": "loss of acetaldehyde"
    },
    {
      "product": "C/C=C/NCC.CC=O",
      "reaction_energy": 13.2,
      "barrier": 41.8,
      "error": 0.7,
      "type": "loss of acetaldehyde"
    },
    {
      "product": "C=CO.CC/C=N/CC",
      "reaction_energy": 18.6,
      "barrier": 63.1,
      "error": 0.7
    },
    {
      "product": "C.C/C=C/N(C=O)CC",
      "reaction_energy": -5.6,
      "barrier": 75.7,
      "error": 0.6,
      "type": "loss of methane"
    }
  ]
}

{
  "reactant": "C/C(CO)=C(\\C)C(O)O",
  "reactions_kcal_mol": [
    {
      "product": "C/C(C=O)=C(\\C)CO.O",
      "reaction_energy": 7.1,
      "barrier": 49.1,
      "error": 0.4,
      "type": "loss of water"
    },
    {
      "product": "C[C@H](C(O)O)[C@@]1(C)CO1",
      "reaction_energy": 5.5,
      "barrier": 71.2,
      "error": 0.4
    }
  ]
}

{
  "reactant": "C=CNC(=C)C.CNC1=NC1",
  "reactions_kcal_mol": [
    {
      "product": "C=C(C)NC(C)N1C=C1NC",
      "reaction_energy": 15.4,
      "barrier": 43.8,
      "error": 0.8,
      "type": "addition"
    },
    {
      "product": "C=C(C)N[C@H](C)[C@@]1(NC)C=N1",
      "reaction_energy": -13.2,
      "barrier": 44.0,
      "error": 0.8,
      "type": "addition"
    },
    {
      "product": "C=CNC(C)CN1C/C1=N/C",
      "reaction_energy": -8.5,
      "barrier": 51.8,
      "error": 0.8,
      "type": "addition"
    },
    {
      "product": "C=C(C)NCCN(C)C1=NC1",
      "reaction_energy": -16.3,
      "barrier": 70.1,
      "error": 0.8,
      "type": "addition"
    },
    {
      "product": "C=CNC(C)CN(C)C1=NC1",
      "reaction_energy": -15.5,
      "barrier": 70.7,
      "error": 0.8,
      "type": "addition"
    }
  ]
}